Lowest calculated barriers found (gas phase, no zero-point energy; products apart; closed-shell steps only; from a machine-learned potential)

From CC(C)SC(C)P

| product | barrier (kJ/mol) | reaction energy (kJ/mol) |
|---|---|---|
| CC(C)S.CC=P | 252 ± 2 | +91 ± 2 |
| CC(C)[PH2]1SC1C | 286 ± 2 | +81 ± 2 |
| CC(C)=S.CCP | 298 ± 9 | +73 ± 2 |
| C=CP.CC(C)S | 302 ± 9 | +102 ± 2 |
| C=CC.CC(P)S | 302 ± 2 | +104 ± 2 |
| C.CC(C)SC=P | 351 ± 9 | +69 ± 2 |